Calculated barriers (gas phase, no zero-point energy; closed-shell steps only; from a machine-learned potential, ±0.7 kcal/mol)

reaction, barrier (kcal/mol)
[SiH3]C1=CCO1>>C=CC(=O)[SiH3],29
[SiH3]C1=CCO1>>[SiH3]C1=[O+][CH-]C1,60
CC(=O)CCOC(F)(F)F>>C=CC(C)=O.OC(F)(F)F,64
CC(=O)CCOC(F)(F)F>>C/C(O)=C\COC(F)(F)F,68
CC(=O)CCOC(F)(F)F>>C=C(O)CCOC(F)(F)F,70
CC(=O)CCOC(F)(F)F>>C/C(O)=C/COC(F)(F)F,72
CC(=O)CCOC(F)(F)F>>CC1(OC(F)(F)F)CCO1,85
CC(=O)CCOC(F)(F)F>>C=COC(F)(F)F.CC=O,87
CC(=O)CCOC(F)(F)F>>C=COC(F)(F)F.C[C]O,90
CC(=O)CCOC(F)(F)F>>C.O=C=CCOC(F)(F)F,92